Addition, calculated (gas phase, no zero-point energy; relative to separate molecules; closed-shell steps only; ±3 kJ/mol)

reaction energy in kJ/mol
C/N=C/NN.N=CSN=C=O>>C=NC(NN)C(=O)NSC=N  -34
C#CO[SiH2]C.C/[NH+]=C/C(=O)[S-]>>C=C(O[SiH2]C)OC(=S)/C=N/C  -185
C=C/C=C(/C)S.N=C1CCN1N>>C/C(S)=C/CCNC1=CCN1N  5
C1=CCSCC1.O=C1SSC1=S>>O[C@@]1([C@H]2C=CSCC2)SSC1=S  -63
C/C=C(/O)P.O=NC(O)NO>>CC[C@@](O)(P)O[C@H](N=O)NO  -57
C=C/N=C\O.CC(F)(Cl)C=S>>C/C=N\[C@@H](O)C[C@](F)(Cl)C=S  -52
C/C(S)=C\Cl.C=COCNO>>CC(=S)[C@@H](Cl)[C@@H](C)OCNO  -118
CN(C)C#CS.O=C(F)C(=O)F>>C[N+](C)=C=C([S-])C(O)(F)C(=O)F  -72
C/C=C(\N)P.CC1OC=C1O>>C[C@@H]1O[C@H]([C@@H](C)[C-]([NH3+])P)C1=O  24
C/N=C(/Cl)OF.C[SiH2]CC=O>>CNC(Cl)(OF)O/C=C\[SiH2]C  -51